Addition, calculated reaction energy (gas phase, electronic energies; relative to separate molecules; closed-shell steps only; ±0.7 kcal/mol)

reaction energy in kcal/mol
CC(C)(C)C#N.P | CC(C)(C)C(=N)P | -3
Br.Cc1ccc(C#N)cc1 | Cc1ccc(C(=N)Br)cc1 | -5
CS.N#COc1ccccc1 | N#COC1(CS)C=CC=CC1 | 7
N#CC#N.Nc1ccccc1 | N#C/C=N/C1C=CC=CC1=N | 21
C1=CCC=C1.N#Cc1ccncc1 | N=C(c1ccncc1)C1C=CC=C1 | -8
BO.N#CN | N#CN[BH2-][OH2+] | -2
N#COc1ccccc1.NN | N#COC1=CC(NN)CC=C1 | 14
C1=CCC=C1.N#Cc1ccccc1 | N#CC1=CC(C2C=CC=C2)CC=C1 | 11
Cl.N#CC1CC1 | N=C(Cl)C1CC1 | -5
F.N#CC1CCC1 | F/N=C/C1CCC1 | 45
N#CCN.O=CO | N=C(CN)OC=O | -3
COC(=O)C#N.Oc1ccccc1 | COC(=O)C(=N)c1ccc(O)cc1 | -18
N#CB(O)O.NN | N=C(NN)B(O)O | -13
COCC#N.Oc1ccccc1 | CO[C@H](C#N)[C@@H]1C=C[C@@H](O)C=C1 | 12
CC(=O)CC#N.O=CO | CC(O)(CC#N)OC=O | -11